Isomers, calculated energies in kJ/mol (gas phase, electronic energies; best shapes found)

O=C/C=C(\O)C1CCC1  0
O=CCC(=O)C1CCC1  23 ± 2
O=C(C1CCC1)C1CO1  114 ± 2
O=C1[C@@H]2CCCOC[C@@H]12  149 ± 2
O/C(=C1\CO1)C1CCC1  209 ± 2

---

CCCSC(=O)F  0
O=C(F)CCCS  3 ± 2
C[C@@H]1CS[C@]1(O)F  69 ± 2
CCCOC(F)=S  73 ± 2

---

C=C(C(N)=O)/C(C)=C(/C)CN  0
C=C1C(C)=C(C)CNC1(N)O  9 ± 3
C=C1[C@@H](C)[C@@]2(C)CN[C@]1(O)N2  16 ± 3
C=C=C(C)C(C)CNC(N)=O  22 ± 3
C=C(C(=N)O)/C(C)=C(/C)CN  50 ± 3

---

O=C=CCO[SiH3]  0
O=CCC(=O)[SiH3]  68 ± 2
[SiH3]C1=COCO1  111 ± 2
O=C([SiH3])C1CO1  156 ± 2
O/C([SiH3])=C1\CO1  226 ± 2
OC(=[SiH2])C1CO1  257 ± 2

---

CC(=O)C(=O)c1ccc(C(F)(F)F)cc1  0
O=CCC(=O)c1ccc(C(F)(F)F)cc1  11 ± 4
O=C(c1ccc(C(F)(F)F)cc1)C1CO1  114 ± 4

---

CC1=NCC(C)OC1  0
C=C1COC(C)CN1  26 ± 2
CCC/N=C(/C)C=O  35 ± 2
C/C=C\N=C(\C)CO  60 ± 2
C=CC/N=C(/C)CO  85 ± 2
C=COCC(C)N=C  113 ± 2